Easiest reactions found, calculated (gas phase, no zero-point energy; reactants and products apart; closed-shell steps only; from a machine-learned potential)

reactant: N#C[C@@H](O)[C@@H](O)CC(F)F
product: N=C=CO.O=CCC(F)F
barrier: 233 ± 3 kJ/mol
reaction energy: 206 ± 3 kJ/mol

reactant: N#C[C@@H](O)[C@@H](O)CC(F)F
product: N#C/C(O)=C/CC(F)F.O
barrier: 290 ± 3 kJ/mol
reaction energy: 43 ± 3 kJ/mol

reactant: N#C[C@@H](O)[C@@H](O)CC(F)F
product: O=CC(O)CC(F)F.[C-]#[NH+]
barrier: 303 ± 3 kJ/mol
reaction energy: 139 ± 3 kJ/mol

reactant: N#C[C@@H](O)[C@@H](O)CC(F)F
product: N=C1O[C@@H](CC(F)F)[C@@H]1O
barrier: 332 ± 3 kJ/mol
reaction energy: 51 ± 3 kJ/mol

reactant: N#C[C@@H](O)[C@@H](O)CC(F)F
product: CC(F)F.N#CC(O)C=O
barrier: 392 ± 3 kJ/mol
reaction energy: 71 ± 3 kJ/mol

reactant: N#C[C@@H](O)[C@@H](O)CC(F)F
product: N#CCO.O=CCC(F)F
barrier: 408 ± 3 kJ/mol
reaction energy: 84 ± 3 kJ/mol

reactant: N#C[C@@H](O)[C@@H](O)CC(F)F
product: N#CC=O.OCCC(F)F
barrier: 421 ± 3 kJ/mol
reaction energy: 103 ± 3 kJ/mol

reactant: C=C(F)N(C)O.CNCC(=O)Cl
product: CNCC(=O)CC(F)(Cl)N(C)O
barrier: 98 ± 4 kJ/mol
reaction energy: -93 ± 4 kJ/mol

reactant: C=C(F)N(C)O.CNCC(=O)Cl
product: C=C(F)N(C)OC(=O)CNC.Cl
barrier: 100 ± 4 kJ/mol
reaction energy: -32 ± 4 kJ/mol

reactant: C=C(F)N(C)O.CNCC(=O)Cl
product: C=C(F)N(C)OC(O)(Cl)CNC
barrier: 168 ± 4 kJ/mol
reaction energy: -31 ± 4 kJ/mol

reactant: CC(O)C(O)O
product: CC(O)C=O.O
barrier: 189 ± 1 kJ/mol
reaction energy: 52 ± 1 kJ/mol

reactant: CC(O)C(O)O
product: CCC(=O)O.O
barrier: 284 ± 1 kJ/mol
reaction energy: -50 ± 1 kJ/mol

reactant: CC(O)C(O)O
product: C[C@@H]1O[C@H]1O.O
barrier: 288 ± 1 kJ/mol
reaction energy: 123 ± 1 kJ/mol

reactant: CC(O)C(O)O
product: C=CC(O)O.O
barrier: 306 ± 1 kJ/mol
reaction energy: 81 ± 1 kJ/mol

reactant: CC(O)C(O)O
product: C/C(O)=C\O.O
barrier: 325 ± 1 kJ/mol
reaction energy: 94 ± 1 kJ/mol

reactant: CC(O)C(O)O
product: CC(O)C(=O)O.[H][H]
barrier: 336 ± 1 kJ/mol
reaction energy: 47 ± 1 kJ/mol

reactant: CCO[C@@H]1C[C@@]1(C)C(C)C
product: C=C(OCC)C(C)C(C)C
barrier: 297 ± 9 kJ/mol
reaction energy: -51 ± 2 kJ/mol